Lowest calculated barriers found (electronic energies, gas phase; products apart; closed-shell steps only; from a machine-learned potential, ±0.02 eV)

# [SiH3]CCc1cccs1
* C1=CC2(CC[SiH2]2)SC1, reaction energy 0.70 eV, barrier 2.37 eV
* C=C1CC=CS1.C=[SiH2], reaction energy 2.68 eV, barrier 3.26 eV
* [SiH3][C@@H]1C[C@]12C=CCS2, reaction energy 1.20 eV, barrier 3.68 eV
* [SiH3]C/C=C1\C=CCS1, reaction energy 0.63 eV, barrier 4.06 eV
* [SiH3]CC=C=C/C=C\S, reaction energy 2.06 eV, barrier 4.18 eV


# CC[Si](C)(C)C
* C=[Si](C)C.CC, reaction energy 2.21 eV, barrier 3.98 eV
* C.C=[Si](C)CC, reaction energy 2.22 eV, barrier 4.03 eV
* C.CC=[Si](C)C, reaction energy 2.19 eV, barrier 4.11 eV
* C=C.C[SiH](C)C, reaction energy 1.45 eV, barrier 4.13 eV
* C.C[Si]1(C)CC1, reaction energy 1.70 eV, barrier 4.32 eV


# CCS(C)(=O)=O
* C=S(=O)(O)CC, reaction energy 2.00 eV, barrier 2.72 eV
* CC=S(C)(=O)O, reaction energy 2.13 eV, barrier 2.79 eV
* C.C=C.O=S=O, reaction energy 1.05 eV, barrier 3.44 eV
* C=S(C)(=O)OC, reaction energy 2.48 eV, barrier 4.32 eV


# NC(=O)CCC=O
* NC1(O)CC=CO1, reaction energy 0.80 eV, barrier 1.76 eV
* NC1CCC(=O)O1, reaction energy -0.19 eV, barrier 1.95 eV
* N=C(O)CCC=O, reaction energy 0.55 eV, barrier 2.03 eV
* O=C1CCC(O)N1, reaction energy -0.25 eV, barrier 2.09 eV
* NC(=O)C/C=C\O, reaction energy 0.23 eV, barrier 2.16 eV
* NC1=CCC(O)O1, reaction energy 0.83 eV, barrier 2.18 eV
* N=C1CCC(O)O1, reaction energy 0.34 eV, barrier 2.35 eV
* N[C@@]1(O)C[C@H]1C=O, reaction energy 1.47 eV, barrier 2.60 eV
* N/C(O)=C/CC=O, reaction energy 0.98 eV, barrier 2.76 eV
* NC(=O)C/C=C/O, reaction energy 0.47 eV, barrier 3.10 eV
* N.O=C=CCC=O, reaction energy 1.72 eV, barrier 3.36 eV
* CCC=O.N=C=O, reaction energy 0.74 eV, barrier 3.76 eV